Addition: 6 computed examples (gas phase, no zero-point energy; relative to separate molecules; closed-shell steps only; ±3 kJ/mol)

barrier, reaction energy in kJ/mol
C/N=C\C1=CC1.C=C(NC)NN | C/N=C\C1(C/C(=N\C)NN)CC1 | 88 | -231
CC(=C=O)CF.C[SiH2]SSC | CSS[Si@@H](C)[C@](C)(C=O)CF | 97 | -130
CC(=O)C(O)P.COC=C=O | C=C(OC(=O)COC)C(O)P | 145 | -120
C=C(O)N(C)C.CC#C[SiH2]C | C=C=C([SiH2]C)C(C)(O)N(C)C | 152 | -55
C#CC(S)Cl.O[SiH2]C(O)O | C=C(O[SiH2]C(O)O)C(S)Cl | 240 | -133
CP(C)CS.N=c1cnsnc1 | CP(C)CSNC1C=NSN=C1 | 279 | 3